Easiest reactions found, calculated (gas phase, electronic energies; reactants and products apart; closed-shell steps only)

Reactions of O=C1COCC1(O)Cl

| product | barrier (kcal/mol) | reaction energy (kcal/mol) | kind |
|---|---|---|---|
| Cl.O=C1COCC1=O | 42.3 ± 0.6 | 16.5 ± 0.6 | loss of hydrogen chloride |
| Cl.O=C1COC=C1O | 49.4 ± 0.6 | 8.4 ± 0.6 | loss of hydrogen chloride |
| O[C@@]1(Cl)CO[C@H]2O[C@H]21 | 57.4 ± 0.6 | 19.7 ± 0.6 |  |
| O=C1CO[C@@H](Cl)[C@H]1O | 63.4 ± 0.6 | -0.6 ± 0.6 |  |
| OC1=COCC1(O)Cl | 74.9 ± 0.6 | 9.6 ± 0.6 |  |
| O.O=C1COC=C1Cl | 81.1 ± 0.6 | 7.6 ± 0.6 | loss of water |
| C=C(O)C(O)(Cl)C=O | 91.6 ± 2.1 | 5.4 ± 0.6 |  |

Reactions of COCc1ccc(OC)cc1

| product | barrier (kcal/mol) | reaction energy (kcal/mol) | kind |
|---|---|---|---|
| C=C1C=CC(OC)=CC1.C=O | 62.7 ± 0.5 | 38.4 ± 0.5 | loss of formaldehyde |
| COCC1=CC(C)C(=O)C=C1 | 71.1 ± 2.0 | 6.4 ± 0.5 | shift of a group |
| C=O.COc1ccc(C)cc1 | 76.5 ± 2.0 | 8.2 ± 0.4 | loss of formaldehyde |
| C.COc1ccc(C=O)cc1 | 88.0 ± 2.0 | -6.2 ± 0.4 | loss of methane |
| COC1=CC2COCC2=CC1 | 91.6 ± 2.0 | 14.7 ± 0.5 |  |
| C=O.COCc1ccccc1 | 109.0 ± 0.5 | 13.0 ± 0.5 | loss of formaldehyde |
| COCC1=CCC(OC)=C=C1 | 109.9 ± 0.4 | 69.6 ± 0.5 |  |
| COC1=C[C@@H]2COC[C@H]2C=C1 | 122.0 ± 0.5 | 18.9 ± 0.4 |  |

Reactions of C=CN(C)C.COCC(=O)O

| product | barrier (kcal/mol) | reaction energy (kcal/mol) | kind |
|---|---|---|---|
| COCC(=O)OC(C)N(C)C | 11.4 ± 0.8 | -15.7 ± 0.8 | addition |
| COCC(=O)OCCN(C)C | 45.6 ± 0.8 | -8.2 ± 0.8 | addition |
| CO/C=C(\O)OCCN(C)C | 56.9 ± 0.8 | 14.3 ± 0.8 | addition |
| CO/C=C(/O)OCCN(C)C | 58.6 ± 0.8 | 19.8 ± 0.8 | addition |

Reactions of FCOCF

| product | barrier (kcal/mol) | reaction energy (kcal/mol) | kind |
|---|---|---|---|
| C=O.FCF | 86.2 ± 0.4 | 17.2 ± 0.3 | loss of formaldehyde |
| CF.O=CF | 104.6 ± 0.3 | 3.0 ± 0.3 | loss of fluoromethane |

Reactions of FC(F)COCC1CO1

| product | barrier (kcal/mol) | reaction energy (kcal/mol) | kind |
|---|---|---|---|
| O=CCCOCC(F)F | 61.5 ± 2.1 | -22.5 ± 0.6 |  |
| CC(=O)COCC(F)F | 61.7 ± 2.1 | -26.6 ± 0.6 |  |
| OC/C=C/OCC(F)F | 64.1 ± 0.6 | -13.4 ± 0.6 |  |
| F.F/C=C/OCC1CO1 | 72.4 ± 0.6 | 21.5 ± 0.6 | loss of hydrogen fluoride |
| OC[C@@H]1CO[C@H]1C(F)F | 83.6 ± 0.7 | -13.0 ± 0.6 |  |
| C=C1CO1.OCC(F)F | 84.4 ± 0.6 | 20.0 ± 0.6 |  |
| FC(F)COCC1[CH-][OH+]1 | 91.8 ± 0.6 | 68.6 ± 0.6 |  |

Reactions of COc1ccc(COCS(C)=O)cc1

| product | barrier (kcal/mol) | reaction energy (kcal/mol) | kind |
|---|---|---|---|
| COc1ccc(CO[CH-][S+](C)O)cc1 | 54.4 ± 1.0 | 28.8 ± 1.0 | [1,3] hydrogen shift |

Reactions of C[C@@H]1N=N[C@]2(Br)CN1O2

| product | barrier (kcal/mol) | reaction energy (kcal/mol) | kind |
|---|---|---|---|
| C/C=N\CC(=O)Br.N#N | 22.3 ± 2.1 | -102.3 ± 0.6 | loss of nitrogen |
| C/C=N/CC(=O)Br.N#N | 32.5 ± 2.2 | -102.9 ± 0.6 | loss of nitrogen |
| CC1N=[N+]=C(Br)CN1[O-] | 36.3 ± 2.1 | 12.1 ± 2.1 | ring opening |
| C=NO/C(Br)=N\N=C\C | 47.6 ± 2.1 | -8.6 ± 0.6 |  |

Reactions of C#CCCOC.O=CO

| product | barrier (kcal/mol) | reaction energy (kcal/mol) | kind |
|---|---|---|---|
| C=C(CCOC)OC=O | 31.8 ± 0.4 | -26.1 ± 0.4 | addition |
| COCC/C=C/OC=O | 37.3 ± 0.4 | -24.8 ± 0.4 | addition |
| COCC=C=CC(O)O | 39.6 ± 0.4 | -0.3 ± 0.4 | addition |
| C.C#CCCOC(=O)O | 93.5 ± 0.4 | -23.6 ± 0.4 |  |